Addition, calculated reaction energy and barrier (gas phase, electronic energies; relative to separate molecules; closed-shell steps only; ±0.03 eV)

reaction energy, barrier in eV
- C=C(C)NC=N.NCC(=O)NO → C=C(COC(CN)NO)NC=N: 0.52, 2.74
- BO.O=C1C=CC(=O)O1 → O=C1C=CC(OBO)O1: -1.85, 0.85
- C=CC1=CC(=O)OC1=O.N → C=CC1=CC(=O)OC1(N)O: -0.15, 1.52
- CC1=C(F)C1F.COC(=O)ON → C=C1[C@@H](F)[C@]1(F)[C@](O)(OC)ON: 0.13, 2.56
- Cl.O=C1C=C(S)C(=O)O1 → O=C1C=C(S)C(O)(Cl)O1: 0.16, 1.22
- CNC.O=C1C=C(B(O)O)C(=O)O1 → C[NH+](C)C1C(=O)OC(=O)C1=[B-](O)O: -0.17, 0.06